Computed reactions, easiest found (gas phase, no zero-point energy; products apart; closed-shell steps only; machine-learned potential)

From CSSCc1ccncc1
→ CS.S=Cc1ccncc1: barrier 66.3 ± 0.7 kcal/mol; reaction energy +27.5 ± 0.7 kcal/mol  (loss of methanethiol)
→ C=S.SCc1ccncc1: barrier 73.2 ± 0.7 kcal/mol; reaction energy +34.6 ± 0.7 kcal/mol
→ C1=NC2C=C(C1)CSSC2: barrier 79.9 ± 0.7 kcal/mol; reaction energy +31.9 ± 0.7 kcal/mol
→ C.c1cc2c(cn1)SSC2: barrier 82.4 ± 2.1 kcal/mol; reaction energy +6.2 ± 0.7 kcal/mol  (loss of methane)
→ CSSCc1c[c-][nH+]cc1: barrier 89.7 ± 0.7 kcal/mol; reaction energy +44.4 ± 0.7 kcal/mol  ([1,2] hydrogen shift)
→ CSSCC1=CC=N[C]C1: barrier 101.4 ± 0.7 kcal/mol; reaction energy +84.8 ± 2.1 kcal/mol  ([1,2] hydrogen shift)
→ C1=CC2(CC=N1)CSSC2: barrier 110.2 ± 0.8 kcal/mol; reaction energy +20.0 ± 0.7 kcal/mol
→ CSSCC1=C=CN=CC1: barrier 113.9 ± 0.7 kcal/mol; reaction energy +76.8 ± 0.7 kcal/mol

* * *

From C/C(=C(/N)CO)C(C)(O)CF
→ C/C(O)=C(\C)C(=N)CO.CF: barrier 67.1 ± 0.8 kcal/mol; reaction energy +14.8 ± 0.8 kcal/mol  (loss of fluoromethane)
→ C.C/C(C(=N)CO)=C(\O)CF: barrier 79.0 ± 0.8 kcal/mol; reaction energy +12.3 ± 0.8 kcal/mol  (loss of methane)
→ C/C(=C(/[NH3+])[CH-]O)C(C)(O)CF: barrier 85.3 ± 0.8 kcal/mol; reaction energy +56.2 ± 0.8 kcal/mol  ([1,3] hydrogen shift)
→ C/C(=C/N)C(C)(O)CF.C=O: barrier 104.1 ± 0.8 kcal/mol; reaction energy +19.4 ± 0.8 kcal/mol  (loss of formaldehyde)

* * *

From CSSCc1ccco1
→ CS[C@H]1C=C[C@]2(CS2)O1: barrier 67.8 ± 2.1 kcal/mol; reaction energy +21.2 ± 0.6 kcal/mol
→ CS.S=Cc1ccco1: barrier 67.8 ± 0.6 kcal/mol; reaction energy +25.0 ± 0.6 kcal/mol  (loss of methanethiol)
→ C=S.SCc1ccco1: barrier 73.4 ± 0.7 kcal/mol; reaction energy +34.6 ± 0.6 kcal/mol
→ C1=C[C@H]2CSSC[C@H]1O2: barrier 81.0 ± 0.7 kcal/mol; reaction energy +50.3 ± 0.7 kcal/mol
→ CSS/C=C1\C=CCO1: barrier 89.3 ± 0.7 kcal/mol; reaction energy +13.6 ± 0.6 kcal/mol  ([1,5] hydrogen shift)
→ CSS/C=C1/C=CCO1: barrier 90.5 ± 0.6 kcal/mol; reaction energy +14.6 ± 0.6 kcal/mol  ([1,5] hydrogen shift)

* * *

From N#CCCSSCCN
→ C=CSSCCC#N.N: barrier 61.2 ± 0.6 kcal/mol; reaction energy +15.8 ± 0.6 kcal/mol  (loss of ammonia)
→ N#CCC=S.NCCS: barrier 72.4 ± 0.6 kcal/mol; reaction energy +31.9 ± 0.6 kcal/mol
→ N#CCCS.NCC=S: barrier 74.6 ± 0.6 kcal/mol; reaction energy +29.5 ± 0.6 kcal/mol
→ N#CCCNCCSS: barrier 77.4 ± 2.1 kcal/mol; reaction energy +7.5 ± 0.6 kcal/mol
→ C=N.CSSCCC#N: barrier 107.0 ± 0.6 kcal/mol; reaction energy +23.3 ± 0.6 kcal/mol

* * *

From O=C=C=C1CC(O)=C=N1
→ O=C=C=C1CC(=O)C=N1: barrier 11.6 ± 2.1 kcal/mol; reaction energy -70.5 ± 2.1 kcal/mol  ([1,3] hydrogen shift)
→ O=C1C#CCC(O)=C=N1: barrier 32.1 ± 2.1 kcal/mol; reaction energy -15.3 ± 2.1 kcal/mol  ([1,3] shift of a group)
→ O=C1C=C2C=C(O)[C-]=[N+]12: barrier 50.2 ± 2.1 kcal/mol; reaction energy -39.0 ± 2.1 kcal/mol
→ O=C=CC1=CC(O)=C=N1: barrier 52.9 ± 2.1 kcal/mol; reaction energy -19.1 ± 2.1 kcal/mol  ([1,3] hydrogen shift)

* * *

From COC(C)(C)OC(C)Cl
→ C=C(C)OC.CC=O.Cl: barrier 40.6 ± 0.6 kcal/mol; reaction energy +30.7 ± 0.6 kcal/mol
→ C=C(C)OC(C)Cl.CO: barrier 70.7 ± 0.6 kcal/mol; reaction energy +22.2 ± 0.6 kcal/mol  (loss of methanol)
→ C=CCl.COC(C)(C)O: barrier 76.0 ± 0.6 kcal/mol; reaction energy +21.4 ± 0.6 kcal/mol
→ CC(C)=[O+][C-](C)Cl.CO: barrier 78.7 ± 0.6 kcal/mol; reaction energy +74.5 ± 0.6 kcal/mol  (loss of methanol)

* * *

From N#CCSSCC(F)(F)F
→ FC(F)(F)CS.N#CC=S: barrier 67.1 ± 0.7 kcal/mol; reaction energy +31.4 ± 0.7 kcal/mol
→ FC(F)(F)C=S.N#CCS: barrier 70.5 ± 0.7 kcal/mol; reaction energy +35.5 ± 0.7 kcal/mol
→ F.N#CCSSC=C(F)F: barrier 74.2 ± 0.7 kcal/mol; reaction energy +31.8 ± 0.7 kcal/mol  (loss of hydrogen fluoride)
→ N#CCSSC(F)(F)CF: barrier 93.2 ± 0.8 kcal/mol; reaction energy +17.6 ± 0.7 kcal/mol

* * *

From Nc1ccc(CSSCS)cc1
→ C=S.Nc1ccc(CSS)cc1: barrier 53.5 ± 0.8 kcal/mol; reaction energy +28.9 ± 0.8 kcal/mol
→ NC1=C[C@H]2SCSSC[C@@H]2C=C1: barrier 57.5 ± 0.9 kcal/mol; reaction energy +20.0 ± 0.8 kcal/mol
→ Nc1ccc(C=S)cc1.SCS: barrier 71.9 ± 0.8 kcal/mol; reaction energy +25.1 ± 0.8 kcal/mol
→ N=C1C=CC(CSSCS)=CC1: barrier 83.1 ± 0.8 kcal/mol; reaction energy +29.4 ± 0.8 kcal/mol  (hydrogen shift)
→ SCSSCC1=C[C@H]2N[C@H]2C=C1: barrier 90.5 ± 2.2 kcal/mol; reaction energy +47.7 ± 0.8 kcal/mol